Calculated start, saddle point and product (gas phase, electronic energies; ±1.7 kJ/mol)

CC#C/C(Cl)=C\Cl → CC(Cl)=C=C=CCl ([1,3] shift of a group)

Reactant (Å):
C 0.88 -2.24 0.53
C 0.50 -0.86 0.25
C 0.17 0.28 0.01
C -0.18 1.62 -0.26
Cl 1.06 2.81 -0.05
C -1.39 2.04 -0.66
Cl -2.69 0.96 -0.90
H 1.69 -2.55 -0.12
H 0.03 -2.90 0.37
H 1.20 -2.34 1.56
H -1.60 3.08 -0.85

Transition state (Å), 281 kJ/mol above it:
C 1.48 -1.64 0.63
C 0.38 -0.79 0.20
C -0.81 -0.53 -0.17
C -1.10 0.76 -0.42
Cl 1.12 1.39 0.15
C -1.80 1.82 -0.75
Cl -3.45 1.64 -1.21
H 2.31 -1.57 -0.07
H 1.12 -2.66 0.65
H 1.82 -1.36 1.62
H -1.40 2.82 -0.76

Product (Å), at 39 kJ/mol:
C 1.28 -1.57 0.56
C 1.10 -0.11 0.33
C -0.01 0.48 -0.07
C -1.08 1.03 -0.45
Cl 2.52 0.86 0.62
C -2.19 1.61 -0.84
Cl -3.64 0.71 -1.15
H 2.06 -1.96 -0.08
H 0.35 -2.09 0.36
H 1.57 -1.75 1.60
H -2.28 2.67 -1.00

Changing bonds at start, saddle and product (Å; atoms numbered as listed): C4–Cl5 1.74, 2.38, 3.76; C2–Cl5 3.72, 2.30, 1.74


CC(C)C1CC(=O)OC1=O → CC(C)C(C=C=O)C(=O)O

Reactant (Å):
C -1.56 -0.88 -0.47
C -0.95 -1.48 -1.71
O -1.08 -2.56 -2.17
O -0.15 -0.53 -2.32
C -0.07 0.62 -1.55
O 0.51 1.58 -1.95
C -0.77 0.40 -0.23
C 0.25 0.28 0.92
C 0.90 1.62 1.23
C 1.31 -0.78 0.62
H -1.52 -1.59 0.35
H -2.61 -0.68 -0.69
H -1.41 1.26 -0.04
H -0.32 -0.04 1.79
H 0.15 2.38 1.46
H 1.49 1.98 0.38
H 1.56 1.53 2.09
H 1.97 -0.89 1.48
H 0.88 -1.75 0.41
H 1.93 -0.48 -0.23

Transition state (Å), 279 kJ/mol above it:
C -1.22 -1.19 -0.58
C -2.06 -1.20 -1.70
O -2.69 -1.20 -2.64
O 0.72 -1.04 -2.13
C 0.58 0.12 -1.64
O 1.16 1.17 -1.90
C -0.50 0.19 -0.51
C 0.09 0.37 0.90
C 0.59 1.79 1.09
C 1.20 -0.64 1.17
H -0.35 -1.79 -1.01
H -1.74 -1.56 0.30
H -1.19 1.02 -0.71
H -0.72 0.20 1.62
H -0.21 2.51 0.95
H 1.37 2.01 0.36
H 1.00 1.92 2.09
H 1.58 -0.52 2.19
H 0.87 -1.67 1.07
H 2.03 -0.49 0.48

Product (Å), at 125 kJ/mol:
C -1.31 -1.10 -0.64
C -2.40 -1.17 -1.39
O -3.34 -1.22 -2.05
O 1.01 -1.12 -2.13
C 0.77 0.06 -1.53
O 1.50 1.00 -1.72
C -0.44 0.14 -0.60
C 0.01 0.41 0.85
C 0.50 1.85 1.04
C 1.07 -0.58 1.31
H 0.27 -1.71 -1.91
H -1.13 -1.94 0.02
H -1.01 1.00 -0.94
H -0.88 0.27 1.46
H -0.27 2.56 0.76
H 1.38 2.04 0.44
H 0.75 2.01 2.09
H 1.31 -0.42 2.36
H 0.75 -1.62 1.21
H 1.99 -0.46 0.74

Changing bonds at start, saddle and product (Å; atoms numbered as listed): C1–H11 1.09, 1.14, 2.12; C2–O4 1.38, 2.82, 3.48; O4–H11 3.18, 1.72, 0.97


BC(C)NO → BCCNO

Reactant (Å):
B 1.41 0.61 -0.24
C 0.04 -0.14 -0.21
C 0.08 -1.07 1.01
N -1.08 0.79 -0.03
O -1.14 1.66 -1.17
H 1.51 1.68 0.26
H 2.37 0.04 -0.67
H -0.10 -0.76 -1.11
H -0.87 -1.58 1.13
H 0.86 -1.82 0.89
H 0.27 -0.50 1.92
H -1.95 0.28 -0.03
H -1.21 1.09 -1.95

Transition state (Å), 101 kJ/mol above it:
B 1.25 0.31 0.42
C -0.23 -0.35 -0.31
C 0.03 -0.95 0.91
N -1.32 0.58 -0.36
O -1.12 1.57 -1.36
H 0.95 1.46 0.45
H 2.15 -0.12 -0.23
H 0.09 -0.82 -1.23
H -0.55 -0.67 1.77
H 0.56 -1.89 0.95
H 1.40 -0.00 1.60
H -2.17 0.08 -0.62
H -0.87 1.10 -2.17

Product (Å), at 9 kJ/mol:
B 1.58 -0.23 1.16
C -0.02 0.07 -0.49
C 0.29 -0.93 0.66
N -1.25 0.77 -0.20
O -1.57 1.66 -1.26
H 0.75 0.85 -0.59
H 2.63 -0.51 0.69
H -0.04 -0.45 -1.45
H -0.55 -0.92 1.36
H 0.41 -1.94 0.26
H 1.49 0.69 1.91
H -2.01 0.09 -0.16
H -1.54 1.14 -2.08

Bond lengths, start to saddle to product (Å; atoms in order): B1–C2 1.56, 1.78, 2.31; B1–H6 1.19, 1.19, 2.21; C3–H11 1.09, 1.80, 2.38; B1–C3 2.48, 1.82, 1.55; B1–H11 2.68, 1.23, 1.19; C2–H6 2.39, 2.29, 1.10